Computed reactions, easiest found (gas phase, electronic energies; products apart; closed-shell steps only)

# C/C=C1/OPOC1=C=S
→ C=CC1=C(C=S)OPO1: ΔE = -14 ± 1 kcal/mol; activation energy 26 ± 1 kcal/mol  ([1,5] hydrogen shift)

# O[C@]12C[C@H]1N[C@@H]2F
→ F.O[C@@]12C=N[C@@H]1C2: ΔE = +25 ± 1 kcal/mol; activation energy 55 ± 1 kcal/mol  (loss of hydrogen fluoride)
→ N=CC/C(O)=C/F: ΔE = -20 ± 1 kcal/mol; activation energy 63 ± 2 kcal/mol
→ C[C@H]1N[C@H](F)C1=O: ΔE = -22 ± 1 kcal/mol; activation energy 74 ± 1 kcal/mol

# ON1CCCC(CF)C1
→ FCC1CCC=NC1.O: ΔE = -22 ± 1 kcal/mol; activation energy 63 ± 1 kcal/mol  (loss of water)
→ FCC1C=NCCC1.O: ΔE = -21 ± 1 kcal/mol; activation energy 65 ± 1 kcal/mol  (loss of water)
→ C=C1CCCN(O)C1.F: ΔE = +12 ± 1 kcal/mol; activation energy 70 ± 1 kcal/mol  (loss of hydrogen fluoride)
→ OCN1CCCC1CF: ΔE = -24 ± 1 kcal/mol; activation energy 89 ± 1 kcal/mol
→ CCCC(CF)CN=O: ΔE = +22 ± 1 kcal/mol; activation energy 112 ± 1 kcal/mol

# C[C@H]1C(=O)[C@H](C)O[C@]1(C)O
→ CC(=O)[C@@H](C)C(=O)[C@H](C)O: ΔE = +5 ± 1 kcal/mol; activation energy 43 ± 1 kcal/mol
→ C/C=C(/O)C(C)OC(C)=O: ΔE = +6 ± 1 kcal/mol; activation energy 49 ± 1 kcal/mol
→ C=C(O)[C@@H](C)C(=O)[C@H](C)O: ΔE = +15 ± 1 kcal/mol; activation energy 64 ± 1 kcal/mol
→ C=CC(=O)C(C)C(C)(O)O: ΔE = +11 ± 1 kcal/mol; activation energy 72 ± 1 kcal/mol
→ C[C@@H]1O[C@]2(C)O[C@@]1(O)[C@@H]2C: ΔE = +25 ± 1 kcal/mol; activation energy 74 ± 1 kcal/mol
→ CC1=C(O)[C@H](C)[C@@](C)(O)O1: ΔE = +12 ± 1 kcal/mol; activation energy 76 ± 1 kcal/mol
→ CC1=C(O)[C@H](C)O[C@]1(C)O: ΔE = +9 ± 1 kcal/mol; activation energy 78 ± 1 kcal/mol
→ CCC(=O)C(C)OC(C)=O: ΔE = -6 ± 1 kcal/mol; activation energy 81 ± 1 kcal/mol

# C/C=C(/CC)CCCCS
→ CC[C@H]1CCCCS[C@H]1C: ΔE = -12 ± 1 kcal/mol; activation energy 60 ± 2 kcal/mol

# C=C(C)OC#CC#CCl
→ C=C=C.O=C=CC#CCl: ΔE = +4 ± 1 kcal/mol; activation energy 45 ± 1 kcal/mol
→ C=C(C)C(=C=O)C#CCl: ΔE = -38 ± 1 kcal/mol; activation energy 52 ± 2 kcal/mol  ([1,3] shift of a group)
→ C=C=C.OC#CC#CCl: ΔE = +31 ± 1 kcal/mol; activation energy 68 ± 1 kcal/mol